Calculated reactions (electronic energies, gas phase; closed-shell steps only)

CCC(Br)CC=O
  Br.C/C=C/CC=O   Ea = 52.2 ± 0.5 kcal/mol  (loss of hydrogen bromide)
  Br.CC/C=C/C=O   Ea = 52.9 ± 0.5 kcal/mol  (loss of hydrogen bromide)
  Br.CC/C=C\C=O   Ea = 55.1 ± 0.5 kcal/mol  (loss of hydrogen bromide)
  CCC(Br)/C=C\O   Ea = 70.4 ± 0.5 kcal/mol  ([1,3] hydrogen shift)
  CCC(Br)/C=C/O   Ea = 70.8 ± 0.5 kcal/mol  ([1,3] hydrogen shift)
  CC(CBr)CC=O   Ea = 71.6 ± 0.5 kcal/mol
  CCC(C=O)CBr   Ea = 73.0 ± 0.6 kcal/mol
  C[C@H]1[C@H](O)C[C@H]1Br   Ea = 91.7 ± 0.5 kcal/mol

* * *

CC(Br)Br
  Br.C=CBr   Ea = 57.1 ± 0.3 kcal/mol  (loss of hydrogen bromide)
  BrCCBr   Ea = 78.0 ± 0.3 kcal/mol

* * *

C=C(C)C(Br)Cc1ccncc1
  C[C@]12C[C@@H]3C=C(C[C@H]1Br)[C@H]2C=N3   Ea = 54.1 ± 0.9 kcal/mol
  C.C#CC(Br)Cc1ccncc1   Ea = 119.2 ± 0.8 kcal/mol  (loss of methane)